Isomers by computed energy, kJ/mol (gas phase, electronic energies; best shapes found; machine-learned potential, ±3 kJ/mol)

isomer,energy
C=CC(=C)C(N)=S,0
NC(=S)C1=CCC1,24
N=C(S)C1=CCC1,70
N=C1SC12CCC2,82

---

isomer,energy
C/C=C(\C#CCN)CCS,0
CCC1=C=C(CN)SCC1,9
C/C=C(/CC)C1=C(CN)S1,40

---

isomer,energy
C=C1CNO[C@]1(C)[C@@H](C)F,0
C[C@@]12CNO[C@]1(C)[C@H](F)C2,3
C=C(CNO)C(=C)C(C)F,57

---

isomer,energy
CCNC1=C(Br)S[SiH](SC)N1,0
CC/[NH+]=C(\C(=N)Br)[SiH]([S-])SC,129
CCN[C@]12N[C@@]1(Br)S[Si@@H]2SC,206
CCN[C][SiH](SC)SC(=N)Br,262

---

isomer,energy
CN(S)C(=O)/C=N/Br,0
CN(S)C1(Br)C=NO1,179
CN(S)C1=CN(Br)O1,289

---

isomer,energy
C=C(C)C(CC(C)=O)(OC)OC,0
C=C(C)C(CCC=O)(OC)OC,30
C=C(C)C(/C=C/CO)(OC)OC,72
C=C(C)C(CC1CO1)(OC)OC,118

---

isomer,energy
CC(F)C(Cl)(Cl)C(=O)Cl,0
F[C@H]1C[C@@](Cl)(C(Cl)Cl)O1,61
CC(F)OC(Cl)=C(Cl)Cl,79

---

isomer,energy
CC1(C)C=CC=CS1,0
CC(C)=C/C=C\C=S,64
CC1(C)S[C@H]2C=C[C@H]21,124
CC(=S)[C@H]1C=C[C@H]1C,125
C=C(C)SC1C=CC1,152

---

isomer,energy
COC(Cl)(CCC(C)=O)OC,0
COC(OC)C(Cl)CC(C)=O,32
COC(Cl)(C/C=C(/C)O)OC,46

---

isomer,energy
CC(C(=O)P)N(O)C(=O)Cl,0
CC(NO)C(=P)OC(=O)Cl,56
C[C@H]1N(O)[C@]1(P)OC(=O)Cl,99
C[C@H]1N2O[C@](O)(Cl)O[C@]12P,132